Isomers, calculated energies in kcal/mol (electronic energies, gas phase; best shapes found; ±0.5 kcal/mol)

CC1=C(N)CCC1  0
C=C1CCCC1N  8
C/C=C/C(C)=C/N  14
C=CCC(C)C=N  20
C=CC/C(C)=C/N  21
C[C@H]1C[C@@]1(C)C=N  22

COB(N)C(=S)CCCC=O  0
COB1NCCOSC12CC2  26
C=COSC1(B(N)OC)CC1  32

CCN(C=O)NC  0
CNNCCC=O  18
CNN1CCC1O  26

C[N+]#CC=O  0
C/[O+]=C\C#N  20
[C-]#[N+]/C=[O+]\C  31
C=[O+]C=C=N  36